Computed reactions, easiest found (gas phase, no zero-point energy; relative to separate molecules; machine-learned potential, ±0.8 kcal/mol)

reaction, barrier, reaction energy (kcal/mol)
C=C(O)NNC.C=C/N=C(/C)N -> CNNC(=O)CC(C)/N=C(/C)N | 23.6 | -50.4